Calculated start, saddle point and product (gas phase, no zero-point energy; ±0.6 kcal/mol)

CO/N=C/CSNO → C=CNOC.[O-][NH+]=S

16
reactant, positions in Å
C 1.20 1.82 -1.70
O 1.54 1.28 -0.43
N 0.46 0.57 0.06
C 0.70 0.01 1.18
C -0.37 -0.80 1.83
S -0.86 -2.32 0.95
N -1.91 -1.83 -0.27
O -1.34 -1.15 -1.38
H 0.94 1.02 -2.40
H 2.08 2.34 -2.05
H 0.36 2.51 -1.61
H 1.67 0.13 1.64
H -0.03 -1.14 2.81
H -1.27 -0.20 1.99
H -2.66 -1.26 0.10
H -0.84 -0.41 -1.01

16
transition state, 37.6 kcal/mol above the reactant
C 1.20 1.57 -1.81
O 1.64 0.88 -0.64
N 0.52 0.38 0.01
C 0.61 0.18 1.31
C -0.43 -0.40 2.03
S -0.76 -2.38 0.77
N -1.78 -1.77 -0.32
O -1.51 -0.79 -1.15
H 0.64 0.90 -2.46
H 2.11 1.90 -2.30
H 0.59 2.43 -1.54
H 1.58 0.39 1.75
H -0.27 -0.58 3.08
H -1.45 -0.16 1.75
H -2.77 -1.94 -0.21
H -0.25 -0.05 -0.58

16
product, 24.5 kcal/mol relative to the reactant
C 1.89 1.38 -1.58
O 1.38 0.36 -0.74
N 0.13 0.80 -0.22
C 0.13 0.70 1.18
C -0.93 0.40 1.92
S -0.25 -2.87 -0.03
N -1.78 -2.41 -0.24
O -2.22 -1.35 -0.70
H 1.21 1.57 -2.41
H 2.84 1.01 -1.96
H 2.04 2.30 -1.02
H 1.08 0.97 1.62
H -0.87 0.46 3.00
H -1.88 0.14 1.47
H -2.51 -3.08 0.05
H -0.58 0.19 -0.63

Bond lengths, start to saddle to product (Å; atoms in order): C5-S6 1.82, 2.37, 3.87; O8-H16 0.97, 1.57, 2.25; N3-H16 1.94, 1.06, 1.02